Calculated relative energies of isomers, kJ/mol (gas phase, no zero-point energy; best shapes found; ±3 kJ/mol)

isomer,energy
CC[SiH]1CS1,0
SC1CC[SiH2]1,98
CC[SiH2]C=S,100
CC/[SiH]=C\S,165

isomer,energy
CCNCC(N)/N=C\O,0
CCNCC(N)/N=C/O,3
CCN1CC(N)N1CO,140
CCN(CC=N)NCO,152

isomer,energy
C/N=C(/C=N)CNC(C)=S,0
C=NC(C=N)CNC(C)=S,28
CC1=NCC(C=N)N(C)S1,57
C=NC(C=N)C/N=C(/C)S,75
C=C1NCC(C=N)N(C)S1,91
C=NS/C(C)=N\C/C=C/N,103

isomer,energy
C[C+](C)CCCC#N,0
C[C+](C)C(C)CC#N,2
C[C+](C)C(C)C=C=N,85

isomer,energy
C[C@H](N)[C@@H](C#N)CS,0
CC(N)/C=C(\N)C=S,46
C[C@H](N)[C@H]1C(=N)[C@H]1S,160

isomer,energy
O=CCSSCC(F)F,0
O/C=C\SSCC(F)F,13
O=CCSSC(F)CF,38

isomer,energy
C[SiH2]NC(O)CN,0
NCC(O)NC[SiH3],139
[NH3+]C[C-](O)NC[SiH3],447

isomer,energy
CSSCc1ccco1,0
CSS/C=C1\C=CCO1,57
CSS/C=C1/C=CCO1,61
CS[C@H]1C=C[C@]2(CS2)O1,89
C1=C[C@H]2CSSC[C@H]1O2,210

isomer,energy
CC1(C)CSSC1CF,0
C=C(C)CSSC(C)F,46
C=C(C)CSSCCF,58

isomer,energy
C=NCC(=O)S,0
SC1C=NCO1,9
C=NCC(O)=S,14
SC12CN1CO2,176